Isomers, calculated energies in kcal/mol (gas phase, electronic energies; best shapes found)

C/C=C1/C(=N)CCOC1=C=N  0.0
CC1NC2=CCOC(C=N)=C21  4.7 ± 0.8
C=CC1C(=N)CCOC1=C=N  5.7 ± 0.8
CC1NC2=C1C(=C=N)OCC2  20.5 ± 0.8
CC1[NH+]=C(CC[O-])C1=C=C=N  82.0 ± 2.1

CC#CC(=O)C(=O)Cl  0.0
CC1=C(C(=O)Cl)C1=O  6.2 ± 0.6
C=C=C=C(O)C(=O)Cl  10.2 ± 0.6

C#CO/C(C=C)=C\C  0.0
C#COC1=CCC1C  7.5 ± 0.3
C=[C-]/[O+]=C1\C=CC1C  45.2 ± 2.0

O=C(F)C1CC1  0.0
CC(F)C=C=O  11.8 ± 0.4
C=CC(=O)CF  14.1 ± 0.4
O=C/C=C/CF  15.4 ± 0.4
O=C=CCCF  15.9 ± 0.4
O=C[C@H]1C[C@@H]1F  22.4 ± 0.4
O=C[C@H]1C[C@H]1F  24.0 ± 0.4
OC1=CCC1F  27.9 ± 0.4
OC#CCCF  45.4 ± 0.4

CP1CC(O)=C(B(O)O)C1  0.0
CC(=C=O)B(O)OP(C)C  4.8 ± 0.7
CP(C)CC(=C=O)B(O)O  11.4 ± 0.7
CP(C)CC#COB(O)O  26.5 ± 0.7
CP(C)C1C(O)=C1B(O)O  56.4 ± 0.7

CC(C=N)C(=N)F  0.0
CC(F)(C=N)C=N  8.1 ± 0.5
CC1=CNNC1F  16.6 ± 0.5
C[C@]1(C=N)N[C@H]1F  21.4 ± 0.5
C[C@H]1C=[NH+][N-][C@@H]1F  31.0 ± 0.5